Easiest reactions found, calculated (gas phase, no zero-point energy; reactants and products apart; closed-shell steps only)

product, barrier, reaction energy (kcal/mol)

# ClCC1=NNO1
N=NC(=O)CCl	18.9 ± 0.4	-36.7 ± 0.4
ClCC1=[NH+][N-]O1	49.3 ± 0.5	+16.9 ± 0.4
C=C1N=NO1.Cl	61.9 ± 0.4	+10.6 ± 0.4
# B1C=C=CN=C1.S=C1CCOC1
B1C=C2C=N[C@@H]1[C@]1(CCOC1)S2	14.5 ± 0.9	-21.3 ± 0.9
C1#C[BH-](/[S+]=C2/CCOC2)CN=C1	28.3 ± 0.8	-6.0 ± 0.8
[BH-](/[S+]=C1/CCOC1)=C1/C=CN=C1	36.0 ± 1.0	-51.9 ± 0.9
# BCC=S.C1NOC2ON12
S=CC[BH2-][OH+]C1N=CNO1	48.3 ± 2.1	-69.6 ± 0.7
# CN/C(C)=N/O.NOC1(Cl)CS1
CN[C@@](C)(NO)NO[C@@]1(Cl)CS1	46.4 ± 0.8	-5.1 ± 0.8
C[NH2+][C@@](C)([N-]O)NO[C@]1(Cl)CS1	49.9 ± 0.9	+40.2 ± 0.8
# CNC(C)(CO)SC#COC
C/N=C(\C)CO.COC=C=S	24.1 ± 0.8	+5.1 ± 0.8
C=C(CO)NC.COC=C=S	40.6 ± 0.8	+11.4 ± 0.8
# CPC(C)O.OCN=C=S
CPC(C)O/C(S)=N\CO	35.9 ± 0.7	-0.3 ± 0.7
CC(O)P(C)N(C=S)CO	50.1 ± 2.1	-30.4 ± 0.7
# CC12CC1[O+]([BH-]1COC1(O)F)C2
C[C@@]12COB[C@@](O)(F)OC[C@@H]1C2	52.9 ± 0.8	-68.2 ± 0.8
# C=NOCC(C)Cl
C=NOC(C)CCl	61.4 ± 0.5	-0.6 ± 0.5
C=CCON=C.Cl	62.4 ± 0.5	+22.9 ± 0.5
C=C(C)Cl.CN=O	64.4 ± 0.5	+29.2 ± 0.5
[CH]NOCC(C)Cl	81.5 ± 0.5	+42.5 ± 0.5